Isomers by computed energy, eV (electronic energies, gas phase; best shapes found; machine-learned potential)

CC(=S)/C(=C/Cl)CCO < C[C@H]1S[C@@H](CO)/C1=C\Cl < C[C@@]1(S)/C(=C\CO)[C@@H]1Cl
0.00, 0.16 ± 0.03, 1.08 ± 0.03

CCC(N)(F)/C(Cl)=C/N=O < CCC(N)(F)/C(Cl)=C\N=O < CCC(N)(F)C(Cl)=C=NO
0.00, 0.05 ± 0.03, 0.07 ± 0.03

C=C(N=N)C(=O)C[NH2+][BH2-]N < C=C(N=N)C1(ON)[BH2-][NH2+]C1 < CC1(N=N)[BH-]2[NH2+]CC21ON
0.00, 2.63 ± 0.03, 2.66 ± 0.03

C[N+](=O)/C=C(\N)[O-] < CO/N=C\C(N)=O < C/[N+]([O-])=C/C(=N)O < C=[N+](O)/C=C(\N)[O-] < [CH]N(C)OC(N)=O < C/[N+](O)=C/C(=N)[O-]
0.00, 0.18 ± 0.02, 0.57 ± 0.02, 1.43 ± 0.02, 1.62 ± 0.02, 1.86 ± 0.02

C/C(=C\C=O)S(C)=O < C=C(CC=O)S(C)=O < CS(=O)C1=CCOC1 < C=C(C1CO1)S(C)=O < C=C(C1CO1)[S+]([CH2-])O < C=[O+][CH-]C(=C)S(C)=O
0.00, 0.13 ± 0.02, 0.30 ± 0.02, 1.04 ± 0.02, 2.42 ± 0.02, 2.74 ± 0.02

O=C([O-])CC1=CC=C(C(F)(F)F)[C@@H]2O[C@H]12 < O=C([O-])CC1=C[C@@H]2O[C@]2(C(F)(F)F)C=C1 < [O-]/C(=C/c1ccc(C(F)(F)F)cc1)OO < O=C(Cc1ccc(C(F)(F)F)cc1)O[O-] < C=C([O-])OOc1ccc(C(F)(F)F)cc1
0.00, 0.12 ± 0.05, 1.02 ± 0.05, 1.36 ± 0.05, 2.13 ± 0.05